Isomers, calculated energies in kcal/mol (gas phase, electronic energies; best shapes found; from a machine-learned potential)

CC(O)/C=C(\Cl)C=S < C[C@H]1O[C@H]1/C(Cl)=C\S < C[C@H]1O[C@H]1[C@@H](Cl)C=S
0.0, 13.0 ± 0.6, 15.6 ± 0.6

N=C1CCOC1(O)CN < N=C(CCO)C(=O)CN < N=C(CCO)C1(O)CN1
0.0, 6.9 ± 0.6, 23.8 ± 0.6

CSC(=S)C(C)OCN < CS/C(S)=C(/C)OCN < CS[C@]1([S-])[NH2+]CO[C@H]1C
0.0, 8.6 ± 0.6, 14.3 ± 0.6

OC[C@H]1C(=S)OC[C@H]1Br < OCC1=C(S)OCC1Br < OC/C(C=S)=C/C(O)Br < OCC(=C=S)C(Br)CO < OCC(Br)C1=C(S)OC1
0.0, 9.2 ± 0.6, 19.2 ± 0.6, 23.0 ± 0.6, 34.0 ± 0.6

CCCCC(O)C=O < CCCC/C(O)=C\O < CCCC[C@H]1O[C@@H]1O
0.0, 10.6 ± 0.3, 17.2 ± 0.3

CN[C@H]1CC[C@@](Br)(C=O)O1 < CN1[C@H]2CC[C@](Br)(O2)[C@H]1O < C/N=C\CCC(O)(Br)C=O
0.0, 0.1 ± 0.7, 8.6 ± 0.7

CC(=O)C(Cc1cccs1)N=C=O < CC(=O)[C@H]1NC(=O)[C@@H]1c1cccs1 < CC(=O)C(/C=C1\CC=CS1)N=C=O < CC(=O)C(N)C(=C=O)c1cccs1 < CC(=O)[C@H]1N=C(O)[C@@H]1c1cccs1 < C[C@@]1(O)[C@@H]2[C@@H](c3cccs3)C(=O)N21 < C/C1=C\NC(=O)/C=C2\SC=CC2O1 < C/C([O-])=C1\NC(=O)C1C1=[S+]C=CC1
0.0, 7.2 ± 0.9, 18.7 ± 0.9, 22.0 ± 0.9, 22.7 ± 0.9, 42.1 ± 0.9, 66.7 ± 0.9, 71.5 ± 2.2

CC1CCOC(=O)N1 < NC1CCOC(=O)C1 < O=C1CC(CCO)N1
0.0, 9.7 ± 0.6, 22.9 ± 0.6

O=C[C@]1(F)OCC(=O)[C@H]1O < O=C1C(O)=COC1(F)CO < O=C1COC(F)(CO)C1=O < O=C(CO)C(=O)/C(F)=C/O < O=C(CO)C(=O)C(=O)CF < O=C1[C@H]2O[C@@H]1[C@](F)(CO)O2 < O=C1CO[C@]2(F)CO[C@@]12O
0.0, 0.2 ± 0.7, 3.6 ± 0.7, 6.4 ± 0.7, 8.7 ± 0.7, 26.0 ± 0.7, 50.1 ± 0.7

CNC1CCC=C1Br < C=C/C(Br)=C(\C)NC < CN1[C@H]2CCC[C@]21Br < CC/C=C(Br)\C=N\C < C/N=C/CC/C=C/Br < C[NH2+]C1CC=C[C-]1Br
0.0, 7.8 ± 0.6, 8.7 ± 0.6, 10.1 ± 0.6, 12.1 ± 0.6, 48.0 ± 0.6